Computed reactions, easiest found (gas phase, electronic energies; reactants and products apart; closed-shell steps only; from a machine-learned potential)

Start: C/C(S)=C1/CP1.CC/C(S)=C\S
→ CC[C@H](S)[C@H](S)[C@]1(C(C)=S)CP1: ΔE -30 ± 1 kcal/mol   activation energy 22 ± 1 kcal/mol  (addition)
→ CC[C@](S)(C=S)[C@]1([C@@H](C)S)CP1: ΔE -23 ± 1 kcal/mol   activation energy 27 ± 1 kcal/mol  (addition)
Start: CC(C)C1CCOC(=S)C1=S
→ CC(C)[C@H]1CCO[C@@]12SC2=S: ΔE 5 ± 1 kcal/mol   activation energy 57 ± 1 kcal/mol
→ CC(C)C1=C(S)C(=S)OCC1: ΔE -5 ± 1 kcal/mol   activation energy 59 ± 1 kcal/mol  ([1,3] hydrogen shift)
→ C=CC(C(=S)C(=O)S)C(C)C: ΔE 3 ± 1 kcal/mol   activation energy 61 ± 1 kcal/mol
→ C[C@H]1CSC2=C(S)OCC[C@@H]21: ΔE -12 ± 1 kcal/mol   activation energy 61 ± 1 kcal/mol
→ CC(C)C(CC=O)C(S)=C=S: ΔE 14 ± 1 kcal/mol   activation energy 62 ± 1 kcal/mol
→ C=COC(=S)/C(S)=C/C(C)C: ΔE 13 ± 1 kcal/mol   activation energy 63 ± 1 kcal/mol
→ CC(C)C(CC=O)C(=S)C=S: ΔE 10 ± 1 kcal/mol   activation energy 72 ± 1 kcal/mol
→ C=CC(C(=S)C(O)=S)C(C)C: ΔE 4 ± 1 kcal/mol   activation energy 76 ± 1 kcal/mol
Start: CCC(S)C(Cl)=C(C)C
→ CC/C=C(/Cl)C(C)(C)S: ΔE 6 ± 1 kcal/mol   activation energy 55 ± 1 kcal/mol  ([1,3] shift of a group)
→ CC[C@H]1S[C@]1(Cl)C(C)C: ΔE -4 ± 1 kcal/mol   activation energy 57 ± 2 kcal/mol
→ C=C(C)/C(Cl)=C\CC.S: ΔE 21 ± 1 kcal/mol   activation energy 58 ± 1 kcal/mol  (loss of hydrogen sulfide)
→ CC[C@H]1SC(C)(C)[C@@H]1Cl: ΔE -8 ± 1 kcal/mol   activation energy 60 ± 2 kcal/mol
→ C=C.CC(C)/C(Cl)=C\S: ΔE 27 ± 1 kcal/mol   activation energy 66 ± 1 kcal/mol  (loss of ethylene)
→ CC.CC(C)=C(Cl)C=S: ΔE 20 ± 1 kcal/mol   activation energy 81 ± 1 kcal/mol  (loss of ethane)
→ CC(C)=C(Cl)C(C)CS: ΔE -2 ± 1 kcal/mol   activation energy 89 ± 1 kcal/mol
Start: Cn1nc[nH]c1=O
→ Cn1ncnc1O: ΔE 6 ± 1 kcal/mol   activation energy 53 ± 1 kcal/mol  ([1,3] hydrogen shift)
→ C/N=N/CN=C=O: ΔE 33 ± 1 kcal/mol   activation energy 69 ± 1 kcal/mol
→ C[NH+]1N=CN=C1[O-]: ΔE 29 ± 1 kcal/mol   activation energy 82 ± 1 kcal/mol  (hydrogen shift)
→ CN=C=O.N=C=N: ΔE 23 ± 1 kcal/mol   activation energy 94 ± 1 kcal/mol
→ [C-]#[N+]N(C)C(N)=O: ΔE 41 ± 1 kcal/mol   activation energy 96 ± 1 kcal/mol
Start: CC1(C)PC(O)CCC1(N)N
→ CC(C)(P)C(N)(N)CCC=O: ΔE 11 ± 1 kcal/mol   activation energy 59 ± 1 kcal/mol
→ CC1(C)P=CCCC1(N)N.O: ΔE 7 ± 1 kcal/mol   activation energy 60 ± 1 kcal/mol  (loss of water)
→ CC(C)PC(O)CCC(=N)N: ΔE 4 ± 1 kcal/mol   activation energy 86 ± 1 kcal/mol
→ CCC(O)PC(C)(C)C(=N)N: ΔE 0 ± 1 kcal/mol   activation energy 89 ± 1 kcal/mol
→ CCC(N)(N)C(C)(C)PC=O: ΔE 12 ± 1 kcal/mol   activation energy 90 ± 1 kcal/mol
Start: CC(=N)CSF.OC=C=C=CP
→ CC(N)(CSF)C(=C=CO)C=P: ΔE -26 ± 1 kcal/mol   activation energy 20 ± 1 kcal/mol  (addition)
→ CC(=N)C[S+](F)C(/C=C\P)=C/[O-]: ΔE -31 ± 1 kcal/mol   activation energy 54 ± 1 kcal/mol  (addition)
Start: C/N=C(Cl)/C(N)=C\O
→ CN/C(Cl)=C(/N)C=O: ΔE -1 ± 1 kcal/mol   activation energy 5 ± 1 kcal/mol  ([1,5] hydrogen shift)
→ CN=C=C(N)C=O.Cl: ΔE 25 ± 1 kcal/mol   activation energy 22 ± 1 kcal/mol  (loss of hydrogen chloride)
Start: O=C1N=C2C=C2C(=O)O1
→ O=C=[N+]=C1C=C1C(=O)[O-]: ΔE 5 ± 1 kcal/mol   activation energy 5 ± 1 kcal/mol  (ring opening)
→ O=C1C=C=C=NC(=O)O1: ΔE 4 ± 1 kcal/mol   activation energy 66 ± 1 kcal/mol